Lowest calculated barriers found (gas phase, electronic energies; products apart; from a machine-learned potential)

reactant: CC[C@@H]1ON[C@@H]1F
product: CCC=O.N=CF
barrier: 37.2 ± 2.1 kcal/mol
reaction energy: -35.9 ± 0.5 kcal/mol

reactant: CC[C@@H]1ON[C@@H]1F
product: CCC1C=NO1.F
barrier: 49.0 ± 0.5 kcal/mol
reaction energy: 5.6 ± 0.5 kcal/mol

reactant: CC[C@@H]1ON[C@@H]1F
product: C/C=C/C(F)NO
barrier: 64.0 ± 0.5 kcal/mol
reaction energy: -9.2 ± 0.5 kcal/mol

reactant: CC[C@@H]1ON[C@@H]1F
product: CCC(O)C(=N)F
barrier: 98.7 ± 0.5 kcal/mol
reaction energy: -55.2 ± 0.5 kcal/mol


reactant: C/C(N)=C(\C=N/O)CCN
product: CC(N)/C(=C\N=O)CCN
barrier: 41.5 ± 0.7 kcal/mol
reaction energy: 19.6 ± 0.7 kcal/mol


reactant: CNN(C)C(=O)S
product: CNN(C)C(O)=S
barrier: 28.9 ± 0.5 kcal/mol
reaction energy: 0.9 ± 0.5 kcal/mol

reactant: CNN(C)C(=O)S
product: CN[NH+](C)C(=O)[S-]
barrier: 32.9 ± 0.5 kcal/mol
reaction energy: 11.0 ± 0.5 kcal/mol

reactant: CNN(C)C(=O)S
product: CNNC.O=C=S
barrier: 36.9 ± 0.5 kcal/mol
reaction energy: 6.8 ± 0.5 kcal/mol

reactant: CNN(C)C(=O)S
product: C/N=C(/O)S.C=N
barrier: 58.6 ± 0.5 kcal/mol
reaction energy: 12.7 ± 0.5 kcal/mol

reactant: CNN(C)C(=O)S
product: C/N=C(\O)S.C=N
barrier: 61.8 ± 0.5 kcal/mol
reaction energy: 16.9 ± 0.5 kcal/mol

reactant: CNN(C)C(=O)S
product: CN/N=C(\S)OC
barrier: 72.1 ± 0.5 kcal/mol
reaction energy: 19.2 ± 0.5 kcal/mol


reactant: O=C(Br)OC1(O)CN1
product: O=C(O)Br.O=C1CN1
barrier: 22.1 ± 0.6 kcal/mol
reaction energy: 13.8 ± 0.6 kcal/mol

reactant: O=C(Br)OC1(O)CN1
product: O=C(O)Br.OC1=NC1
barrier: 28.6 ± 0.6 kcal/mol
reaction energy: 21.8 ± 0.6 kcal/mol

reactant: O=C(Br)OC1(O)CN1
product: NCC(=O)OC(=O)Br
barrier: 44.5 ± 0.6 kcal/mol
reaction energy: -24.5 ± 0.6 kcal/mol

reactant: O=C(Br)OC1(O)CN1
product: N=C(O)COC(=O)Br
barrier: 44.9 ± 0.6 kcal/mol
reaction energy: -24.1 ± 0.6 kcal/mol

reactant: O=C(Br)OC1(O)CN1
product: NC=C=O.O=C(O)Br
barrier: 58.3 ± 0.6 kcal/mol
reaction energy: 5.6 ± 0.6 kcal/mol

reactant: O=C(Br)OC1(O)CN1
product: C/N=C(/O)OC(=O)Br
barrier: 64.1 ± 0.6 kcal/mol
reaction energy: -16.6 ± 0.6 kcal/mol

reactant: O=C(Br)OC1(O)CN1
product: C/N=C(\O)OC(=O)Br
barrier: 64.8 ± 0.6 kcal/mol
reaction energy: -13.8 ± 0.6 kcal/mol